Lowest calculated barriers found (gas phase, electronic energies; products apart; closed-shell steps only)

# NOC1(Cl)COC1=O
- C=C(Cl)ON.O=C=O: activation energy 2.02 ± 0.03 eV; ΔE = -0.75 ± 0.02 eV
- O=C1NOC1(Cl)CO: activation energy 2.26 ± 0.02 eV; ΔE = +0.07 ± 0.02 eV
- NC(=O)OCC(=O)Cl: activation energy 2.31 ± 0.09 eV; ΔE = -3.15 ± 0.02 eV
- C=O.NOC(Cl)=C=O: activation energy 3.03 ± 0.02 eV; ΔE = +2.11 ± 0.02 eV

---

# CC#C/C=C/O[Si](C)(C)C
- C=C=C=CCO[Si](C)(C)C: activation energy 3.36 ± 0.03 eV; ΔE = +0.76 ± 0.03 eV
- C#CC#CC.C[Si](C)(C)O: activation energy 3.46 ± 0.03 eV; ΔE = +1.19 ± 0.03 eV
- CC#CC1CO[Si](C)(C)C1: activation energy 4.81 ± 0.09 eV; ΔE = -0.35 ± 0.03 eV

---

# C=C(/N=N/C)OC=O
- C/N=N/C(C)=O.[C-]#[O+]: activation energy 2.01 ± 0.02 eV; ΔE = -0.26 ± 0.02 eV
- C[N-][N+]#CCOC=O: activation energy 2.27 ± 0.02 eV; ΔE = +0.96 ± 0.02 eV

---

# C=NOC(C)CC
- C/C=C/C.CN=O: activation energy 2.62 ± 0.02 eV; ΔE = +1.34 ± 0.02 eV
- C=CCC.CN=O: activation energy 2.68 ± 0.02 eV; ΔE = +1.45 ± 0.02 eV
- C=CCC.C=NO: activation energy 3.02 ± 0.02 eV; ΔE = +0.89 ± 0.02 eV

---

# COC(C)C(O)=C(C)C
- C/C=C(\O)C(C)C.C=O: activation energy 2.22 ± 0.02 eV; ΔE = +0.57 ± 0.02 eV
- C/C=C(/O)C(C)C.C=O: activation energy 2.52 ± 0.02 eV; ΔE = +0.62 ± 0.02 eV
- COC(C)C(=O)C(C)C: activation energy 2.89 ± 0.02 eV; ΔE = -0.30 ± 0.02 eV
- C=CC(O)=C(C)C.CO: activation energy 3.10 ± 0.02 eV; ΔE = +0.81 ± 0.02 eV

---

# CC(=O)[C@H](P)[C@@H](C)N
- C/C(O)=C\P.CC=N: activation energy 1.93 ± 0.02 eV; ΔE = +1.23 ± 0.02 eV
- C[C@@H](N)[C@H]1P[C@@]1(C)O: activation energy 2.12 ± 0.02 eV; ΔE = +0.43 ± 0.02 eV
- C/C(O)=C(/P)C(C)N: activation energy 2.95 ± 0.02 eV; ΔE = +0.43 ± 0.02 eV
- CC(N)C=P.CC=O: activation energy 2.98 ± 0.03 eV; ΔE = +1.32 ± 0.02 eV
- C=C(O)[C@H](P)[C@@H](C)N: activation energy 3.11 ± 0.02 eV; ΔE = +0.62 ± 0.02 eV
- CC(=O)C=P.CCN: activation energy 3.45 ± 0.03 eV; ΔE = +1.16 ± 0.02 eV
- C=CC(P)C(C)=O.N: activation energy 3.48 ± 0.02 eV; ΔE = +0.81 ± 0.02 eV
- C.CC(=O)C(P)C=N: activation energy 3.85 ± 0.09 eV; ΔE = +0.75 ± 0.02 eV

---

# FC1=CCCC2(C[SiH2]2)C1
- FC1=CCCC(C[SiH3])=C1: activation energy 2.19 ± 0.03 eV; ΔE = -0.55 ± 0.03 eV
- C[SiH2]C1=CCC=C(F)C1: activation energy 2.66 ± 0.09 eV; ΔE = -0.95 ± 0.03 eV
- C/[SiH]=C1\CCC=C(F)C1: activation energy 2.90 ± 0.09 eV; ΔE = +0.05 ± 0.03 eV
- C=C(F)CC/C=C1\C[SiH2]1: activation energy 4.13 ± 0.03 eV; ΔE = +1.18 ± 0.03 eV

---

# CCC1=C(F)SCS[SiH2]1
- [CH2-][S+]1[SiH2]C(CC)=C(F)S1: activation energy 2.71 ± 0.09 eV; ΔE = +1.72 ± 0.03 eV
- CC/C(=[SiH]/SC)C(F)=S: activation energy 3.35 ± 0.09 eV; ΔE = +0.83 ± 0.03 eV
- CC/C(F)=C1\[SiH2]SCS1: activation energy 3.65 ± 0.03 eV; ΔE = -0.17 ± 0.03 eV

---

# CC#CC1(N=O)CSC(C)=N1
- CC#Cc1csc(C)n1.N=O: activation energy 1.32 ± 0.04 eV; ΔE = +0.34 ± 0.09 eV
- C=C=C1N(O)C12CSC(C)=N2: activation energy 2.27 ± 0.03 eV; ΔE = +0.78 ± 0.03 eV
- C=C1NC(C#CC)(N=O)CS1: activation energy 3.11 ± 0.03 eV; ΔE = +0.40 ± 0.03 eV
- C=C=C1N2[C@H](C)SC[C@@]12N=O: activation energy 3.20 ± 0.03 eV; ΔE = +1.50 ± 0.03 eV
- C#CC.C=C1N=C(N=O)CS1: activation energy 3.57 ± 0.03 eV; ΔE = +1.23 ± 0.09 eV

---

# CC(F)(F)C1(C)C=CNO1
- CC(F)(F)C1(C)C=C[N-][OH+]1: activation energy 2.34 ± 0.03 eV; ΔE = +1.80 ± 0.03 eV
- CC(F)(F)C1(C)C[C]NO1: activation energy 2.59 ± 0.03 eV; ΔE = +0.85 ± 0.03 eV
- CC(F)F.Cc1ccno1: activation energy 3.03 ± 0.03 eV; ΔE = -0.41 ± 0.03 eV
- C=C(F)C1(C)C=CNO1.F: activation energy 3.10 ± 0.03 eV; ΔE = +1.09 ± 0.03 eV
- C.CC(F)(F)c1ccno1: activation energy 3.12 ± 0.03 eV; ΔE = -0.38 ± 0.03 eV

---

# C[C@H]1S[C@H]2CS[C@@H]1CO2
- C[C@@H](S)[C@H]1COC=CS1: activation energy 2.74 ± 0.03 eV; ΔE = +0.49 ± 0.03 eV
- C=COC[C@H]1SS[C@@H]1C: activation energy 3.01 ± 0.09 eV; ΔE = +1.18 ± 0.03 eV
- C=C[C@H]1CO[C@@H](S)CS1: activation energy 3.20 ± 0.03 eV; ΔE = +0.65 ± 0.03 eV
- C[C@@H]1C=CO[C@H](CS)S1: activation energy 3.28 ± 0.09 eV; ΔE = +0.44 ± 0.03 eV
- C[C@H]1SCCS[C@@H]1C=O: activation energy 3.59 ± 0.09 eV; ΔE = -0.06 ± 0.03 eV
- C1C[C@H]2CO[C@H](CS2)S1: activation energy 4.09 ± 0.03 eV; ΔE = +0.07 ± 0.03 eV

---

# CC[C@H](O)[C@@]1(C)CC1=O
- C=C(O)C(=C)C(O)CC: activation energy 1.94 ± 0.02 eV; ΔE = -0.55 ± 0.02 eV
- CC1=C(O)C1.CCC=O: activation energy 2.13 ± 0.02 eV; ΔE = +1.56 ± 0.02 eV
- CCC1OC(=O)C1(C)C: activation energy 2.32 ± 0.02 eV; ΔE = -1.66 ± 0.02 eV
- CC[C@@H]1O[C@]2(O)C[C@]12C: activation energy 2.35 ± 0.02 eV; ΔE = +0.26 ± 0.02 eV
- CCC(O)/C(C)=C\C=O: activation energy 3.33 ± 0.02 eV; ΔE = -0.85 ± 0.02 eV